Calculated barriers (gas phase, electronic energies; relative to separate molecules; closed-shell steps only; ±0.9 kcal/mol)

reactant: C1=CC(c2cccs2)CC1.CCO
product: CCO[C@@H]1CC[C@@H](c2cccs2)C1
barrier: 55.5 kcal/mol

reactant: C1=CC(c2cccs2)CC1.CCO
product: CCO[C@@H]1C=CS[C@H]1[C@@H]1C=CCC1
barrier: 59.8 kcal/mol

reactant: C1=CC(c2cccs2)CC1.CCO
product: CCO[C@@H]1C=C[C@@H]([C@H]2C=CCC2)S1
barrier: 65.4 kcal/mol